Loss of hydrogen fluoride, calculated (electronic energies, gas phase; products apart; closed-shell steps only; ±0.6 kcal/mol)

barrier, reaction energy in kcal/mol
C[C@@](F)(OP)[C@H](F)S → CC(F)(C=S)OP.F: 49.8, 15.4
CCNC(C)(N)F → CC/N=C(\C)N.F: 56.2, 10.2
BP1CCC1(C)F → BP1CCC1=C.F: 56.5, 15.5
C[C@@](F)(OP)[C@H](F)S → C/C(OP)=C(\F)S.F: 59.8, 21.5
C=C=C(CF)C(=O)Cl → C#CC(=C)C(=O)Cl.F: 64.2, 13.2
CCC(Cl)(N(N)O)P(C)F → C=PC(Cl)(CC)N(N)O.F: 75.0, 41.0